[R]C(C)N=[N+]=[N-] ([1,4] hydrogen shift): computed barriers for 21 substituents R (gas phase, no zero-point energy; closed-shell steps only; lowest routes found)

R = trifluoromethyl: CC(N=[N+]=[N-])C(F)(F)F → C/C(=N/N=N)C(F)(F)F

barrier, kJ/mol
COC(=O)C(C)N=[N+]=[N-] → COC(=O)/C(C)=N\N=N: 259 ± 3
COCC(C)N=[N+]=[N-] → COC/C(C)=N\N=N: 257 ± 2
CC(N=[N+]=[N-])c1ccc(C(F)(F)F)cc1 → C/C(=N/N=N)c1ccc(C(F)(F)F)cc1: 255 ± 4
CC(N=[N+]=[N-])c1cccs1 → C/C(=N/N=N)c1cccs1: 252 ± 3
CC(N=[N+]=[N-])S(C)(=O)=O → C/C(=N/N=N)S(C)(=O)=O: 281 ± 3
C=C(C)C(C)N=[N+]=[N-] → C=C(C)/C(C)=N\N=N: 255 ± 2
CC(F)N=[N+]=[N-] → C/C(F)=N/N=N: 271 ± 2
C#CC(C)N=[N+]=[N-] → C#C/C(C)=N\N=N: 254 ± 2
CC(N=[N+]=[N-])C(F)(F)F → C/C(=N/N=N)C(F)(F)F: 277 ± 3
CC(C)N=[N+]=[N-] → CC(C)=NN=N: 250 ± 2
CC(CO)N=[N+]=[N-] → C/C(CO)=N/N=N: 263 ± 2
CC(N=[N+]=[N-])c1ccccc1 → C/C(=N/N=N)c1ccccc1: 254 ± 3
CC(C=O)N=[N+]=[N-] → C/C(C=O)=N/N=N: 241 ± 2
CC(N=[N+]=[N-])C(N)=O → C/C(=N/N=N)C(N)=O: 255 ± 2
CC(N=[N+]=[N-])c1ccco1 → C/C(=N/N=N)c1ccco1: 255 ± 3
CC(N=[N+]=[N-])C1CC1 → C/C(=N/N=N)C1CC1: 251 ± 3
CC(Cl)N=[N+]=[N-] → C/C(Cl)=N/N=N: 269 ± 2
CC(N=[N+]=[N-])c1ccc(F)cc1 → C/C(=N/N=N)c1ccc(F)cc1: 255 ± 4
CC(N=[N+]=[N-])c1ccc(Cl)cc1 → C/C(=N/N=N)c1ccc(Cl)cc1: 255 ± 4
CC(=O)C(C)N=[N+]=[N-] → CC(=O)/C(C)=N\N=N: 255 ± 2
CC(=O)OC(C)N=[N+]=[N-] → CC(=O)O/C(C)=N\N=N: 273 ± 3